Lowest calculated barriers found (gas phase, no zero-point energy; reactants and products apart; from a machine-learned potential, ±0.7 kcal/mol)

Reactant: Br.C=C/C=C\S(C)(=O)=O
Product: C/C=C/C(Br)S(C)(=O)=O
Reaction energy: -19 kcal/mol
Barrier: 40 kcal/mol

Reactant: Br.C=C/C=C\S(C)(=O)=O
Product: CS(=O)(=O)/C=C\CCBr
Reaction energy: -18 kcal/mol
Barrier: 43 kcal/mol

Reactant: Br.C=C/C=C\S(C)(=O)=O
Product: C=C/C=C\Br.CS(=O)O
Reaction energy: +7 kcal/mol
Barrier: 52 kcal/mol

Reactant: Br.C=C/C=C\S(C)(=O)=O
Product: C=C/C=C\S(C)=O.OBr
Reaction energy: +45 kcal/mol
Barrier: 66 kcal/mol